Loss of hydrogen sulfide, calculated barrier (gas phase, electronic energies; closed-shell steps only; machine-learned potential, ±2 kJ/mol)

barrier in kJ/mol
COC(S)C/C(N)=C\F → CO/C=C\C(N)=C/F.S: 257
CCC/C(N)=C(\C)S → C=C=C(N)CCC.S: 338
NC[C@](O)(F)[C@H](N)S → N=CC(O)(F)CN.S: 180
C=C(O)N(S)CC → C/C=N\C(C)=O.S: 234
CCC1=CCON1S → CCc1ccon1.S: 132
CCC#CC(C)O/C=C(/N)S → CCC#CC(C)OC=C=N.S: 293